Calculated reactions, lowest barriers found (electronic energies, gas phase; relative to separate molecules; products apart, ions in contact)

reaction, barrier, reaction energy (kJ/mol)
NN.O=C(O)CBr>>NN.OC(O)=CBr  122 ± 2  93 ± 2
NN.O=C(O)CBr>>NNC(O)(O)CBr  148 ± 2  -32 ± 2
NN.O=C(O)CBr>>NNC(=O)CBr.O  172 ± 2  -40 ± 2
NN.O=C(O)CBr>>N[NH3+].O=C1CO1.[Br-]  183 ± 3  104 ± 2
NN.O=C(O)CBr>>N[NH2+]CC(=O)O.[Br-]  202 ± 2  -60 ± 2
CC=C=C(C)[C@H]1C[C@@]1(O)F>>C/C=C1\CC(O)(F)C=C1C  191 ± 9  -204 ± 3
CC=C=C(C)[C@H]1C[C@@]1(O)F>>CC=C=C(C)C1CC1=O.F  216 ± 3  76 ± 3
CC=C=C(C)[C@H]1C[C@@]1(O)F>>CCC1=C(C)C1CC(=O)F  236 ± 3  -73 ± 3
CC=C=C(C)[C@H]1C[C@@]1(O)F>>CC#C/C(C)=C/C(C)(O)F  275 ± 3  -73 ± 3
CC=C=C(C)[C@H]1C[C@@]1(O)F>>CC#CCC.OC1(F)C=C1  280 ± 3  184 ± 3
CC=C=C(C)[C@H]1C[C@@]1(O)F>>CC=C=C(C)CCC(=O)F  280 ± 3  -139 ± 3
CC=C=C(C)[C@H]1C[C@@]1(O)F>>CC=C=C(C)C1C=C1F.O  379 ± 3  195 ± 3
C=CC=C.O=C(O)Cc1ccc(C(F)(F)F)cc1>>C=CCCO/C(O)=C\c1ccc(C(F)(F)F)cc1  196 ± 5  46 ± 5
C=C(CCCS)OC>>COC1(C)CCCS1  169 ± 2  -72 ± 2
C=C(CCCS)OC>>COC1CCCSC1  278 ± 9  -64 ± 2
C=C(CCCS)OC>>C#CCCCS.CO  357 ± 2  143 ± 2
C=C(CCCS)OC>>C=C(CC)OC.C=S  381 ± 2  111 ± 2
C=P.O=C(O)COC(F)(F)F>>CPOC(=O)COC(F)(F)F  56 ± 3  -141 ± 3
C=P.O=C(O)COC(F)(F)F>>CPO/C(O)=C/OC(F)(F)F  122 ± 3  -43 ± 3
C=P.O=C(O)COC(F)(F)F>>C=POC(O)COC(F)(F)F  193 ± 3  -60 ± 3
C=P.O=C(O)COC(F)(F)F>>C=PC(O)(O)COC(F)(F)F  202 ± 3  0 ± 3
C=CC=C.O=C(O)CCC(=O)O>>C=CC(C)OC(=O)CCC(=O)O  149 ± 2  -59 ± 2
C=CC=C.O=C(O)CCC(=O)O>>C=CC(C)O/C(O)=C\CC(=O)O  191 ± 2  59 ± 2
C=CC=C.O=C(O)CCC(=O)O>>C/C=C\CC(CC(=O)O)C(=O)O  209 ± 9  -92 ± 2